Addition: 4 computed examples (gas phase, electronic energies; relative to the pair in contact; closed-shell steps only)

(barrier, reaction energy; kcal/mol)
- C=[N+]([O-])[O-].COC(=O)/C=C/N(C)C → CO/C([O-])=C/C(C[N+](=O)[O-])N(C)C: 17.7 ± 0.9, +1.1 ± 0.9
- C/C=[O+]/C.O → C[OH+]C(C)O: 27.7 ± 0.2, +4.7 ± 0.2
- C/C=[O+]/C.O → COCC[OH2+]: 41.2 ± 0.3, +14.4 ± 0.2
- CCCC=[NH2+].N → CCCCN[NH3+]: 83.0 ± 0.4, +37.8 ± 0.4